[1,4] hydrogen shift, calculated (gas phase, no zero-point energy; closed-shell steps only)

barrier in kcal/mol
COC1C=C(N(C)O)C1 | COC1CC(=[N+](C)[O-])C1 | 34.0 ± 0.6
ON1C=CCC1S | O[N+]1=CCCC1[S-] | 35.6 ± 0.5
CCC1=C([C]N)C1 | CCC1CC1=C=N | 45.5 ± 0.6
[NH2+]=Cc1ccccc1 | N=C[C+]1C=CC=CC1 | 54.3 ± 0.6
C=NC(=CC)N=C | [CH]/N=C(/CC)N=C | 57.4 ± 0.5
CC#CC[N]([N+]#N)[Mg-]([CH3])[Cl] | CC#C/C=[N+](\N=N)[Mg-]([CH3])[Cl] | 61.8 ± 0.7
ON1C=CCC1S | [O-][N+]1=CCCC1S | 69.1 ± 0.5
C=C1N=C(C)CN1C | C=C1[N-]C(C)C[N+]1=C | 74.5 ± 2.1
NC(=O)C1N=C(N)PN1 | NC(=O)C1N=[PH]=C(N)N1 | 77.8 ± 0.6
C=C1N=C(C)CN1C | C=C1C[NH+](C)C(=C)[N-]1 | 90.0 ± 0.6
C=C1NCC(=O)C1=C=O | C=C1[NH+]=CC(=O)/C1=C/[O-] | 91.5 ± 0.6
CN1C[SiH2]OC1=O | C[N+]1=C(O)O[SiH-]C1 | 96.0 ± 0.5